Computed reactions and their energies (gas phase, no zero-point energy; products apart; ±0.6 kcal/mol)

O=C=C/C(O)=C/CS

| product | reaction energy (kcal/mol) |
|---|---|
| C=CC(=O)C=C=O.S | 8.7 |
| O=C/C=C(/O)C1CS1 | -5.0 |
| C=C=O.O=C=CCS | 22.3 |
| C=CC(O)=C=C=O.S | 25.3 |
| C#CO.O=C=CCS | 56.0 |